Loss of methylamine, calculated reaction energy (electronic energies, gas phase; products apart; closed-shell steps only; machine-learned potential, ±2 kJ/mol)

reaction energy in kJ/mol
CNCC/C(O)=C(\F)Br>>C=C/C(O)=C(\F)Br.CN  82
C=N[C@H](C(C)=N)[C@@H](O)NC>>C=NC(C=O)C(C)=N.CN  70
NCC(O)C=C=S>>CN.O=CC=C=S  53
CS[C@H](N=O)SS[C@@H](N)CN>>CN.CSC(N=O)SSC=N  95
CNC(C)(Br)/N=C\O>>C/C(Br)=N\C=O.CN  87
CNCC(N)SCN>>C=C(N)SCN.CN  60
CNOC(C)C=O>>CC(=O)C=O.CN  -108
C=C(C)C(C)(P)CNNC>>C=C(C)C(C)(P)C=N.CN  -40
N#CC(=N)CN>>CN.N#CC#N  77
CN[C@H](O)[C@H](O)C=N>>CN.N=CC(O)C=O  77